Ring closure (ring of 6), calculated barrier and reaction energy (gas phase, no zero-point energy; from a machine-learned potential)

barrier, reaction energy in kcal/mol
C=C=C=C(/C=C\Cl)CC | CCC1=CC(Cl)CC#C1 | 47 ± 1 | 13 ± 1
C=C=C=C(Br)C(=C=NC)C#N | C/N=C1\CC#CC(Br)=C1C#N | 39 ± 1 | 6 ± 1
C=C=C=C[SiH](CN)N=O | C=C1[C-]=C[SiH](N=O)C[NH2+]1 | 32 ± 2 | 31 ± 2
CC(=O)O/C(C)=C\C=[OH+] | CC1=CC(O)[O+]=C(C)O1 | 11 ± 1 | -2 ± 1
C#C/N=C(/C)C=O | CC1=COC=C=N1 | 41 ± 1 | 20 ± 1
C#C/N=C(\C#CC)C=C | C=CC1=C=C(C)C=C=N1 | 24 ± 1 | -1 ± 2